Lowest calculated barriers found (electronic energies, gas phase; relative to separate molecules; products apart, ions in contact; closed-shell steps only; machine-learned potential)

**COCC#CN(N)C(C)Br**

| product | barrier (eV) | reaction energy (eV) | kind |
|---|---|---|---|
| C=C=CN(N)C(C)Br.C=O | 2.32 ± 0.03 | 0.13 ± 0.03 | loss of formaldehyde |
| C=CBr.COCC=C=NN | 2.39 ± 0.03 | 0.59 ± 0.03 |  |
| COC/C=[C-]/[N+](=N)C(C)Br | 2.84 ± 0.03 | 0.88 ± 0.03 | [1,4] hydrogen shift |

**CC1(O)CCCNO1**

| product | barrier (eV) | reaction energy (eV) | kind |
|---|---|---|---|
| CC(=O)CCCNO | 2.05 ± 0.02 | 0.37 ± 0.02 |  |
| C=C1CCCNO1.O | 2.81 ± 0.03 | 1.08 ± 0.02 | loss of water |
| CC1=CCCNO1.O | 2.98 ± 0.02 | 0.86 ± 0.03 | loss of water |
| C=C(O)CCCNO | 3.03 ± 0.03 | 0.90 ± 0.02 |  |
| C[C@]1(O)CC[C@@H](N)O1 | 3.09 ± 0.02 | -1.61 ± 0.02 |  |
| C[C@]1(O)CC[C@H](N)O1 | 3.49 ± 0.02 | -1.57 ± 0.02 |  |
| C/C(O)=C/CCNO | 3.51 ± 0.03 | 0.81 ± 0.02 |  |
| CCCNOC(C)=O | 3.80 ± 0.02 | -0.12 ± 0.02 |  |

**C1=CN2CC=C2N=1**

| product | barrier (eV) | reaction energy (eV) | kind |
|---|---|---|---|
| C=CC1=NC=C=N1 | 0.41 ± 0.09 | -1.09 ± 0.09 | ring opening |
| N#C/C=[N+]1\[C-]=CC1 | 0.87 ± 0.09 | -0.49 ± 0.09 | ring opening |
| C1#[N+][C-]=CCN=C1 | 1.26 ± 0.09 | -0.16 ± 0.09 | ring opening |
| C#C/N=C1/C2CN12 | 1.43 ± 0.10 | -0.37 ± 0.09 | [1,5] shift of a group |
| C1#[N+][C-]2C=CN2C1 | 2.39 ± 0.09 | 0.41 ± 0.09 | hydrogen shift |

**CO[C@H](C)[C@@](C)(N)CBr**

| product | barrier (eV) | reaction energy (eV) | kind |
|---|---|---|---|
| CO[C@H](C)[C@]1(C)C[NH2+]1.[Br-] | 1.54 ± 0.03 | 1.50 ± 0.03 | loss of bromide |
| CO[C@H](C)[C@@](C)([NH3+])[CH-]Br | 2.86 ± 0.03 | 2.71 ± 0.03 | [1,3] hydrogen shift |
| C=CC(C)(N)CBr.CO | 3.15 ± 0.03 | 0.82 ± 0.03 | loss of methanol |
| C.COC(C)C(=N)CBr | 3.53 ± 0.09 | 0.67 ± 0.03 | loss of methane |
| C=C(N)C(C)OC.CBr | 3.70 ± 0.03 | 0.85 ± 0.03 | loss of bromomethane |
| CBr.COC(C)C(C)=N | 4.23 ± 0.03 | 0.74 ± 0.03 | loss of bromomethane |

**CBSC.CNCSCF**

| product | barrier (eV) | reaction energy (eV) | kind |
|---|---|---|---|
| CF.CNCSB(C)SC | 2.76 ± 0.04 | -1.17 ± 0.03 |  |

**CCC1=C(O)C/C1=C(/N)CO**

| product | barrier (eV) | reaction energy (eV) | kind |
|---|---|---|---|
| C=C(O)C(=C=C(N)CO)CC | 1.94 ± 0.04 | 0.29 ± 0.03 | ring opening |
| CCC(=C=O)/C(C)=C(\N)CO | 3.18 ± 0.03 | -0.41 ± 0.03 |  |
| CCC1=C(O)C=C1C(N)CO | 3.48 ± 0.03 | 1.67 ± 0.03 | [1,3] hydrogen shift |

**N=CCCC(O)C[SiH2]NN**

| product | barrier (eV) | reaction energy (eV) | kind |
|---|---|---|---|
| C=CCCC=N.NN[SiH2]O | 1.62 ± 0.03 | -0.41 ± 0.03 |  |
| C[SiH2]NN.N=CCCC=O | 3.85 ± 0.03 | 0.57 ± 0.03 |  |
| NN[SiH2][C@@H]1[C@@H](N)CC[C@H]1O | 3.91 ± 0.03 | -0.24 ± 0.03 |  |
| CCC=N.NN[SiH2]CC=O | 4.01 ± 0.03 | 0.54 ± 0.03 |  |
| CCC=N.NN[SiH2]/C=C/O | 4.64 ± 0.03 | 0.84 ± 0.03 |  |
| C[SiH2]NN.N=CC/C=C/O | 4.85 ± 0.03 | 0.98 ± 0.03 |  |

**ClC1=C2CC12Br.SC(S)Br**

| product | barrier (eV) | reaction energy (eV) | kind |
|---|---|---|---|
| S[C@H](Br)S[C@H]1CC(Br)=C1Cl | 0.12 ± 0.03 | -3.15 ± 0.03 |  |
| Br.SC(S)=C1CC(Br)=C1Cl | 1.02 ± 0.03 | -2.58 ± 0.03 |  |

**NC/C=C/CF.SSC/N=C/Br**

| product | barrier (eV) | reaction energy (eV) | kind |
|---|---|---|---|
| NCC[C@H](CF)[C@H](Br)/N=C\SS | 1.55 ± 0.04 | -1.27 ± 0.04 | addition |

**CC12CN1C(=O)C(=O)O2**

| product | barrier (eV) | reaction energy (eV) | kind |
|---|---|---|---|
| CC(=O)CN=C=O.[C-]#[O+] | 1.32 ± 0.03 | -0.72 ± 0.03 | loss of carbon monoxide |
| C=C1CNC(=O)C(=O)O1 | 2.48 ± 0.03 | -0.66 ± 0.03 |  |
| C=C1CN=C(O)C(=O)O1 | 2.89 ± 0.03 | -0.38 ± 0.03 |  |

**C=C(F)CCC1CC1=C**

| product | barrier (eV) | reaction energy (eV) | kind |
|---|---|---|---|
| C=C1[C@@H]2CC[C@@]1(F)CC2 | 2.98 ± 0.09 | -1.86 ± 0.03 |  |
| C#CCCC1CC1=C.F | 3.25 ± 0.03 | 1.19 ± 0.03 | loss of hydrogen fluoride |
| FC1=CC[C@H]2C[C@@H]2CC1 | 4.67 ± 0.03 | -0.69 ± 0.03 |  |

**C=C(C)[C@H]1C[C@H]1OC**

| product | barrier (eV) | reaction energy (eV) | kind |
|---|---|---|---|
| CO/C=C\C=C(C)C | 2.54 ± 0.09 | -0.62 ± 0.01 |  |